Computed reactions and their energies (electronic energies, gas phase; ±0.03 eV)

O=C1CCSC1/N=C(/F)Cl
→ O=C(/C=N\C(F)Cl)CC=S: reaction energy 1.18 eV
→ F[C@]1(Cl)N=C2SCC[C@@H]2O1: reaction energy -0.33 eV
→ F[C@]1(Cl)N[C@@H]2SCC=C2O1: reaction energy 0.25 eV
→ [O-]C1=CC[SH+]C1/N=C(/F)Cl: reaction energy 2.49 eV  (hydrogen shift)
→ OC12CC[S+]1/C2=N\[C-](F)Cl: reaction energy 2.54 eV
→ [O-]C1=C(/[NH+]=C(/F)Cl)SCC1: reaction energy 1.21 eV  ([1,2] hydrogen shift)